Calculated reactions, lowest barriers found (gas phase, electronic energies; products apart; closed-shell steps only; machine-learned potential, ±0.7 kcal/mol)

From CC/C(C)=C(/O)C(C)(C)N
→ CC[C@H](C)[C@]1(O)NC1(C)C: Ea = 74.1 kcal/mol; energy change 8.5 kcal/mol
→ C.C/C=C(C)/C(O)=C(/C)N: Ea = 82.1 kcal/mol; energy change 18.3 kcal/mol